Computed activation energies (electronic energies, gas phase; relative to separate molecules; closed-shell steps only)

reaction, barrier (kJ/mol)
CCCN(C)CC=N>>C=CC.CNCC=N,306 ± 2
CCCN(C)CC=N>>CCCN1CCNC1,320 ± 9
CCCN(C)CC=N>>CCCN(C)/C=C/N,365 ± 2
CCCN(C)CC=N>>CC[C@H]1[C@@H](N)CN1C,387 ± 2
C=C=NC(C)(C)Cl>>C=C(C)Cl.CC#N,176 ± 2
C=C=NC(C)(C)Cl>>C#CN=C(C)C.Cl,218 ± 2
C=C=NC(C)(C)Cl>>C=C(C)Cl.C=C=N,253 ± 9
C=C=NC(C)(C)Cl>>C[C@]1(Cl)C[C@@H]2CN21,367 ± 2
C=C=NC(C)(C)Cl>>C#CNC(C)(C)Cl,369 ± 2
C=NN1CC(ONC=O)=C1C>>C=N/N=C(\C)C(=C)ONC=O,94 ± 3
C=NN1CC(ONC=O)=C1C>>C#N.CC1=NCC1ONC=O,144 ± 3
NCC1(O)CCCO1>>NCC(=O)CCCO,180 ± 2
NCC1(O)CCCO1>>N/C=C(\O)CCCO,265 ± 2
NCC1(O)CCCO1>>NCC1=CCCO1.O,284 ± 2
NCC1(O)CCCO1>>N/C=C(/O)CCCO,303 ± 2
NCC1(O)CCCO1>>NC/C(O)=C/CCO,321 ± 2
NCC1(O)CCCO1>>CCCOC(=O)CN,342 ± 2
NCC1(O)CCCO1>>NC/C(O)=C\CCO,357 ± 2
N=C(CN)C(N)(CO)OCN>>C=O.N.N=C(CN)C(=N)CO,174 ± 3
N=C(CN)C(N)(CO)OCN>>N=C(CN)C(=N)CO.NCO,227 ± 3
N=C(CN)C(N)(CO)OCN>>N=C(CO)OCN.N=CCN,368 ± 3
N=C(CN)C(N)(CO)OCN>>C=O.N=C(CN)C(N)OCN,416 ± 3
COC1C=C(CNO)N1>>CO/C=C/C(=N)CNO,78 ± 3
COC1C=C(CNO)N1>>COC1CC(CN[O-])=[NH+]1,137 ± 3
COC1C=C(CNO)N1>>CO[C@H]1C[C@]2(CN2O)N1,273 ± 3
C#CSC#CF.CN1C=C1N=O>>C/N=C/c1cc(SC#CF)on1,5 ± 4
C#CSC#CF.CN1C=C1N=O>>C#C[S+]=C=C(F)C1/C(=N\[O-])N1C,17 ± 9
CC[C@H](CO)[C@H](C)/C=C(/C)S>>CC[C@H](CO)[C@H](C)CC(C)=S,239 ± 3
CC[C@H](CO)[C@H](C)/C=C(/C)S>>CC[C@@H]1CO[C@H]([C@@H](C)S)[C@H]1C,255 ± 3
CC[C@H](CO)[C@H](C)/C=C(/C)S>>C/C=C/C(C)=S.CCCCO,256 ± 3
CC[C@H](CO)[C@H](C)/C=C(/C)S>>C/C=C/C(C)S.CC/C=C\O,277 ± 3
CC[C@H](CO)[C@H](C)/C=C(/C)S>>C=O.CCCC(C)/C=C(/C)S,406 ± 3
CC[C@]12O[C@H](Cl)N1[C@H]2C>>CCC(=O)C(C)/N=C/Cl,92 ± 3
CC[C@]12O[C@H](Cl)N1[C@H]2C>>CCC1=NC1C.O=CCl,185 ± 3
CC(C)C1(C)CCOC1>>C=CC(C)(CO)C(C)C,354 ± 2
CC(C)C1(C)CCOC1>>CCC(C)(C=O)C(C)C,364 ± 9
CC(C)C1(C)CCOC1>>CC(C)C(C)(C)CC=O,373 ± 9
C#C/C(Br)=C\O.C=C(O)B(C)O>>CB(O)[C@]1(O)C=C=C(Br)[C@@H](O)C1,97 ± 4
C#C/C(Br)=C\O.C=C(O)B(C)O>>C=C(CC(=O)B(C)O)/C(Br)=C\O,126 ± 4
C#CC(NC)OC(=C)O>>CNC=C=CCC(=O)O,79 ± 3
C#CC(NC)OC(=C)O>>C#C/C=N/C.CC(=O)O,94 ± 3
C#CC(NC)OC(=C)O>>C#CC(O)NC.C=C=O,197 ± 3
C#CC(NC)OC(=C)O>>C#CC(NC)OC(C)=O,211 ± 3